Substituent effects on [R]CS with formic acid (addition), calculated (gas phase, no zero-point energy; relative to separate molecules; closed-shell steps only; lowest routes found; from a machine-learned potential, ±1.8 kJ/mol)

R = methoxymethyl: COCCS.O=CO → COCC(S)C(O)O

barrier, reaction energy (kJ/mol)
methylthio: 317, -13
methyl: 328, -11
mercapto: 310, -19
dimethylphosphino: 320, -15
chloro: 318, -15
H: 329, -17
methoxymethyl: 329, -20